Isomers by computed energy, kJ/mol (electronic energies, gas phase; best shapes found; machine-learned potential)

isomer,energy
CN(C)C1C=CC(=S)O1,0
CN(C)C(=O)/C=C\C=S,4 ± 3
CN(C)c1ccc(S)o1,6 ± 3
CN(C)/C(O)=C/C=C=S,96 ± 3
CN1C[C@@]12C=C[C@@H](S)O2,113 ± 3

isomer,energy
SNC1C=CNCC1,0
C#CC(CCN)NS,144 ± 2
[CH-]=C1[NH2+]CCC1NS,308 ± 2

isomer,energy
C=NCC(=O)/C(=C/C[SiH3])OC,0
C=N[C@@H]1[C@H](C[SiH3])[C@]1(C=O)OC,42 ± 3
C=NCC(C[SiH3])C(=C=O)OC,66 ± 3
C=NC[C@@H](C[SiH3])[C@H]1[C]OCO1,159 ± 3

isomer,energy
C[SiH2]OC(=O)CCF,0
FCCC1OC[SiH2]O1,117 ± 2
O=C(CCF)OC[SiH3],193 ± 2
O/C(=C\CF)OC[SiH3],296 ± 2

isomer,energy
CP(C)COC(=O)Cc1ccco1,0
CP(C)CO/C(O)=C/c1ccco1,74 ± 4
CP(C)COC(=O)CC=C=CC=O,118 ± 4
CP(C)COC(=O)C=C=C/C=C\O,147 ± 4

isomer,energy
CC(=O)C1(O)OCCC1=O,0
C[C@@]1(O)C(=O)OC[C@@H]2O[C@@H]21,57 ± 2
CC(=O)[C@@]1(O)OC[C@@H]2O[C@@H]21,102 ± 2
CC(=O)C(=O)[C@H]1O[C@H]1CO,132 ± 2
C/C(O)=C(\O)[C@H]1O[C@H]1C=O,170 ± 2

isomer,energy
CN(C)COC(=O)CB(O)O,0
C=C(OCN(C)C)OB(O)O,14 ± 3
CN(CO)CC(=O)CB(O)O,45 ± 3
CN(C)CO/C(O)=C\B(O)O,90 ± 3

isomer,energy
CP(C)c1ccc(C2CC2)o1,0
C=C/C=C1\CC=C(P(C)C)O1,27 ± 3
CP(C)C(=O)CC#CC1CC1,136 ± 3
CP(C)/C(O)=C/C=C=C1CC1,197 ± 3

isomer,energy
C[C@@H]1ON[C@](C)(Cl)/C1=C/O,0
C/C=C(\CO)C(C)(Cl)N=O,81 ± 3
C=C[C@@]1(CO)N(O)[C@]1(C)Cl,120 ± 3

isomer,energy
C=C=C([SiH3])C(=C)OCOCCl,0
C=C(C#CC[SiH3])OCOCCl,4 ± 3
CC(=C=C=C[SiH3])OCOCCl,23 ± 3